Reactions found by calculation (gas phase, electronic energies; products apart; from a machine-learned potential, ±0.8 kcal/mol)

reactant: CC(C)/N=[C:1](\C=[S:2])[P:3](N)C=[NH:4]
product: CC(C)N=[C:1]=C[S:2][NH:4]/C=[P:3]\N
bonds: broken C1–P3; formed S2–N4
barrier: 28 kcal/mol
reaction energy: 14 kcal/mol

reactant: CC(C)/[N:1]=C(\C=[S:2])P(N)[CH:3]=[NH:4]
product: CC(C)[N:1]1C2=C[S:2][NH:4][CH:3]1P2N
bonds: formed N1–C3, S2–N4
barrier: 46 kcal/mol
reaction energy: 32 kcal/mol

reactant: CC(C)/N=[C:1](\C=S)[P:2](C=N)[NH2:3]
product: CC(C)/N=[CH:1]\C=S.N=C[P:2]=[NH:3]
bonds: broken C1–P2, N3–H4; formed C1–H4
barrier: 91 kcal/mol
reaction energy: 32 kcal/mol